Computed barriers for different R in [R]CC(=O)C=C(O)C1CO1 ([1,5] hydrogen shift) (gas phase, no zero-point energy; lowest routes found; ±2 kJ/mol)

R = 2-hydroxyethyl: O=C(/C=C(\O)C1CO1)CCCO → O=C(/C=C(\O)CCCO)C1CO1

R,barrier / kJ/mol,reaction energy / kJ/mol
propargyl,16,-1
cyclopropyl,13,-6
allyl,16,-3
ethynyl,12,-4
H,13,-5
2-hydroxyethyl,15,-7